Computed reactions, easiest found (gas phase, no zero-point energy; reactants and products apart; closed-shell steps only; machine-learned potential)

# NC1=C=NN=CC1O
- C#N.N#C/C(N)=C/O: ΔE = -56.0 ± 0.6 kcal/mol; barrier 1.2 ± 0.6 kcal/mol
- N=C1C=NN=CC1O: ΔE = -38.7 ± 0.6 kcal/mol; barrier 35.8 ± 0.6 kcal/mol

* * *

# N=CC(Cl)(CO)CCNN
- N[C@H]1N(N)CC[C@]1(Cl)CO: ΔE = -14.3 ± 0.7 kcal/mol; barrier 40.8 ± 0.7 kcal/mol
- N.N=CCC(Cl)(C=N)CO: ΔE = -13.0 ± 0.7 kcal/mol; barrier 68.5 ± 0.7 kcal/mol
- C=O.N=CC(Cl)CCNN: ΔE = 22.4 ± 0.7 kcal/mol; barrier 97.4 ± 0.7 kcal/mol
- C=NN.CC(Cl)(C=N)CO: ΔE = 9.5 ± 0.7 kcal/mol; barrier 98.0 ± 0.7 kcal/mol

* * *

# C1=NOC12CCO2
- O=N/C=C1\CCO1: ΔE = -2.4 ± 0.5 kcal/mol; barrier 23.8 ± 0.5 kcal/mol
- C#N.O=C1CCO1: ΔE = -57.7 ± 0.5 kcal/mol; barrier 34.3 ± 2.1 kcal/mol
- O=C1N=CCCO1: ΔE = -77.4 ± 0.5 kcal/mol; barrier 53.9 ± 0.5 kcal/mol
- C=C.O=C1C=NO1: ΔE = -0.2 ± 0.5 kcal/mol; barrier 57.0 ± 0.5 kcal/mol

* * *

# CSC=C=C(Cl)CC(C)O
- C=C(Cl)/C=C/SC.CC=O: ΔE = -0.7 ± 0.7 kcal/mol; barrier 40.3 ± 0.7 kcal/mol
- C#C[C@H](Cl)C[C@@H](C)O.C=S: ΔE = 33.2 ± 0.7 kcal/mol; barrier 49.2 ± 0.7 kcal/mol
- C/C=C/C(Cl)=C=CSC.O: ΔE = 12.1 ± 0.7 kcal/mol; barrier 67.0 ± 0.7 kcal/mol
- C=CCC(Cl)=C=CSC.O: ΔE = 14.0 ± 0.7 kcal/mol; barrier 72.2 ± 0.7 kcal/mol
- CC=O.CSC=C=C(C)Cl: ΔE = 12.0 ± 0.7 kcal/mol; barrier 90.2 ± 0.7 kcal/mol
- C.CSC=C=C(Cl)CC=O: ΔE = 15.2 ± 0.7 kcal/mol; barrier 93.0 ± 0.7 kcal/mol

* * *

# CC(F)C(=S)C(C)(C)Br
- Br.C=C(C)C(=S)C(C)F: ΔE = 18.8 ± 0.7 kcal/mol; barrier 46.7 ± 0.6 kcal/mol
- C/C(F)=C(\S)C(C)(C)Br: ΔE = 1.5 ± 0.6 kcal/mol; barrier 53.4 ± 0.6 kcal/mol
- C=CC(=S)C(C)(C)Br.F: ΔE = 11.4 ± 0.6 kcal/mol; barrier 59.9 ± 0.6 kcal/mol

* * *

# F[B-](F)(F)/[O+]=C\Cc1ccccc1
- F[B-](F)(F)/[O+]=C1\CC2=CCC=CC21: ΔE = 39.0 ± 0.9 kcal/mol; barrier 106.6 ± 1.0 kcal/mol

* * *

# C[C@H](F)[Si@@H]1NO1
- C[C@H]1NO[Si@@H]1F: ΔE = -51.2 ± 0.4 kcal/mol; barrier 24.3 ± 0.4 kcal/mol
- C/C=[Si]1\NO1.F: ΔE = 38.8 ± 0.4 kcal/mol; barrier 74.6 ± 0.5 kcal/mol

* * *

# CO[C@H](Br)[C@@]1(C)C=CC1
- C=C/C=C(\C)C(Br)OC: ΔE = -10.2 ± 0.6 kcal/mol; barrier 39.8 ± 0.7 kcal/mol

* * *

# CC(C)C(=O)PN
- CC(C)/C(O)=P\N: ΔE = 14.1 ± 0.5 kcal/mol; barrier 49.9 ± 0.5 kcal/mol
- CC(C)=C(O)PN: ΔE = 9.6 ± 0.5 kcal/mol; barrier 72.3 ± 0.5 kcal/mol
- CCC.NP=C=O: ΔE = 23.4 ± 0.5 kcal/mol; barrier 73.9 ± 0.5 kcal/mol

* * *

# CC(C=S)N=C=CO
- C/C=C/SC(O)C#N: ΔE = -31.6 ± 0.6 kcal/mol; barrier 5.7 ± 0.6 kcal/mol
- Cc1csc(CO)n1: ΔE = -59.5 ± 0.6 kcal/mol; barrier 51.1 ± 0.6 kcal/mol

* * *

# BOC1=CC[C@H](CC)[C@@H](C)O1
- BOC(=O)CCC(C=C)CC: ΔE = -4.6 ± 0.8 kcal/mol; barrier 47.2 ± 0.8 kcal/mol
- BOC(=O)CC/C(=C/C)CC: ΔE = -5.9 ± 0.8 kcal/mol; barrier 61.4 ± 0.8 kcal/mol
- BO/C(=C/C/C=C/C)OCC: ΔE = 24.9 ± 0.8 kcal/mol; barrier 95.7 ± 2.1 kcal/mol

* * *

# C1=C2CN=C2C1.OC=C=C=CF
- O=CC(=C=CF)C12CCC1=NC2: ΔE = -73.0 ± 0.9 kcal/mol; barrier 9.9 ± 0.8 kcal/mol
- O=CC(=C=CF)[C@H]1CC2=NC[C@@H]21: ΔE = -71.4 ± 0.8 kcal/mol; barrier 13.2 ± 0.8 kcal/mol
- O/C=C1\C(=C/F)N2CC3=C2CC31: ΔE = -42.9 ± 0.9 kcal/mol; barrier 14.1 ± 0.9 kcal/mol
- O[C@H]1C#C[C@H](F)[C@]23CN=C2C[C@H]13: ΔE = -45.9 ± 0.9 kcal/mol; barrier 15.3 ± 0.8 kcal/mol